Calculated reaction path (electronic energies, gas phase; ±2 kJ/mol)

NC1CCC=C1O → NC1CCCC1=O ([1,3] hydrogen shift)

16
reactant, positions in Å
N 0.612 -1.949 0.531
C 0.464 -0.501 0.606
C -0.970 -0.087 0.951
C -1.219 1.244 0.214
C -0.207 1.211 -0.900
C 0.706 0.265 -0.668
O 1.817 -0.071 -1.376
H 1.561 -2.182 0.268
H 0.016 -2.307 -0.207
H 1.170 -0.150 1.365
H -1.141 -0.027 2.023
H -1.639 -0.851 0.552
H -2.245 1.326 -0.146
H -1.044 2.099 0.873
H -0.199 1.901 -1.733
H 1.887 0.503 -2.142

16
transition state, 267 kJ/mol above the reactant
N 0.831 -1.876 0.814
C 0.534 -0.469 0.660
C -0.971 -0.145 0.770
C -1.181 1.211 0.060
C -0.064 1.238 -0.970
C 0.812 0.184 -0.664
O 1.516 -0.261 -1.645
H 1.826 -2.035 0.713
H 0.383 -2.403 0.075
H 1.079 0.094 1.424
H -1.308 -0.154 1.804
H -1.514 -0.929 0.237
H -2.178 1.286 -0.371
H -1.072 2.034 0.771
H 0.357 2.164 -1.344
H 0.522 0.485 -2.125

16
product, -45 kJ/mol relative to the reactant
N 0.866 -1.882 0.861
C 0.519 -0.495 0.644
C -0.973 -0.187 0.682
C -1.066 1.202 0.039
C -0.069 1.146 -1.122
C 0.957 0.110 -0.693
O 1.936 -0.227 -1.310
H 1.855 -2.008 0.679
H 0.385 -2.460 0.182
H 1.012 0.109 1.414
H -1.385 -0.231 1.687
H -1.505 -0.921 0.069
H -2.075 1.450 -0.280
H -0.755 1.957 0.763
H 0.409 2.092 -1.368
H -0.538 0.772 -2.035

Changing bonds at start, saddle and product (Å; atoms numbered as listed): O7–H16 0.96, 1.33, 2.76; C5–H16 2.53, 1.50, 1.09